Computed reactions, easiest found (gas phase, no zero-point energy; reactants and products apart; closed-shell steps only)

reaction, barrier, reaction energy (kcal/mol)
CC1CNCC=C1SNO -> CC1CNCCC1=S.N=O | 34.4 ± 0.7 | 18.8 ± 2.1
CC1CNCC=C1SNO -> CC1CNCC=C1S.N=O | 58.4 ± 0.7 | 22.7 ± 2.1
CC1CNCC=C1SNO -> C[C@H]1CNC[C@H]2ONS[C@H]12 | 67.5 ± 0.7 | -6.8 ± 0.7
CC1CNCC=C1SNO -> C=NCC/C(=C/C)SNO | 73.1 ± 0.7 | 12.4 ± 0.7
CC1CNCC=C1SNO -> C.ONSC1=CCNC=C1 | 84.3 ± 0.8 | 13.0 ± 0.7
CC1CNCC=C1SNO -> C=NC/C=C(\CC)SNO | 87.7 ± 2.1 | 17.8 ± 0.7
CC1=C/C(=C\S)N1C -> C/N=C(\C)C=C=CS | 32.2 ± 0.6 | -3.7 ± 0.6
CC1=C/C(=C\S)N1C -> CC1=[N+](C)/C(=C/[S-])C1 | 38.5 ± 0.6 | 7.4 ± 0.6
CC1=C/C(=C\S)N1C -> C=C1[CH-]/C(=C\S)[NH+]1C | 71.4 ± 0.6 | 29.8 ± 0.6
CC1=C/C(=C\S)N1C -> CC1=CC(C(C)S)=N1 | 73.9 ± 2.1 | 15.7 ± 0.6
CC1=C/C(=C\S)N1C -> C=C1C=C(CS)N1C | 75.2 ± 0.6 | 2.9 ± 0.6
CC(C)=C(CO)C(O)(O)Br -> Br.CC(C)=C(CO)C(=O)O | 10.6 ± 0.7 | -6.3 ± 0.7
CC(C)=C(CO)C(O)(O)Br -> C=O.CC(C)=CC(O)(O)Br | 82.3 ± 0.7 | 20.3 ± 0.7
C=C(CC)NCl.COC1CO1 -> CCC(=N)COCC(Cl)OC | 28.4 ± 0.8 | -55.7 ± 0.8
C=C(CC)NCl.COC1CO1 -> C/C=C(\CCC(O)OC)NCl | 51.8 ± 0.8 | -39.7 ± 0.8
FC(=S)/N=C/Cl.S=NC1OCO1 -> FC(/N=C/Cl)SSN=C1OCO1 | 9.9 ± 2.2 | -52.1 ± 2.2
CC(Cl)(Cl)[SiH2]CN=O -> C=NO[SiH2]C(C)(Cl)Cl | 26.2 ± 0.6 | -33.8 ± 0.6
CC(Cl)(Cl)[SiH2]CN=O -> CC(Cl)(CN=O)[SiH2]Cl | 40.2 ± 0.6 | -30.5 ± 0.6
CC(Cl)(Cl)[SiH2]CN=O -> CC(Cl)(Cl)[SiH]1CNO1 | 46.6 ± 0.6 | -26.5 ± 0.6
CC(Cl)(Cl)[SiH2]CN=O -> C=C(Cl)[SiH2]CN=O.Cl | 52.3 ± 0.6 | 16.2 ± 0.6
CC(Cl)(Cl)[SiH2]CN=O -> CC(Cl)(Cl)[SiH2]/C=N\O | 53.5 ± 0.6 | -13.8 ± 0.6
CNC#C[C@H]1[C@@H](CO)C[C@H]1C -> CNC=C=CC(C)C/C=C/O | 44.5 ± 0.8 | -7.6 ± 0.8
CNC#C[C@H]1[C@@H](CO)C[C@H]1C -> C=CCC(C=C=CNC)CO | 45.0 ± 0.8 | -3.4 ± 0.8
CNC#C[C@H]1[C@@H](CO)C[C@H]1C -> CNC1=C[C@H]2[C@@H](CO1)C[C@H]2C | 74.2 ± 0.8 | -37.5 ± 0.8
CNC#C[C@H]1[C@@H](CO)C[C@H]1C -> CNC#CC(CC=O)C(C)C | 84.6 ± 0.8 | -13.9 ± 0.8
CS/C(N)=C/O.SCCCBr -> CS[C@H](N)[C@@H](O)SCCCBr | 48.9 ± 0.8 | -15.3 ± 0.8
O=C1CCNN1C#CCl -> O=C1CCN=[N+]1/[C-]=C/Cl | 54.6 ± 0.6 | 11.7 ± 0.6
O=C1CCNN1C#CCl -> N=CCC(=O)N=C=CCl | 58.6 ± 2.1 | -23.1 ± 0.6
O=C1CCNN1C#CCl -> O=C=CCNN=C=CCl | 68.7 ± 0.6 | 9.0 ± 0.6
O=C1CCNN1C#CCl -> OC1=CCNN1C#CCl | 78.5 ± 0.7 | 24.0 ± 0.6
C=CC1(S)C(=C)C1=S -> C=C=C1SCC=C1S | 20.1 ± 0.6 | -35.4 ± 0.6
C[C@H](F)[C@@H](F)[C@@]1(N)CO1 -> C[C@H](F)[C@@H](F)C(=N)CO | 33.1 ± 0.6 | -13.3 ± 0.6
C[C@H](F)[C@@H](F)[C@@]1(N)CO1 -> COC(=N)[C@H](F)[C@H](C)F | 63.9 ± 2.1 | -15.9 ± 0.6
C=C(SCN)C(=O)CO -> C=C1SCNC1(O)CO | 32.4 ± 0.6 | -6.3 ± 0.6
C=C(SCN)C(=O)CO -> C=C(S)C(=O)CO.C=N | 37.0 ± 0.6 | 20.9 ± 0.6
C=C(SCN)C(=O)CO -> C=N.CC(=S)C(=O)CO | 37.6 ± 0.6 | 20.2 ± 0.6
C=C(SCN)C(=O)CO -> O=C(CO)C1CNCS1 | 51.3 ± 0.6 | -12.2 ± 0.6
C=C(SCN)C(=O)CO -> OC/C(O)=C1\CNCS1 | 53.8 ± 0.6 | -0.2 ± 0.6
C=C(SCN)C(=O)CO -> NCSC1COCC1=O | 62.8 ± 0.6 | -3.5 ± 0.6
C=C(SCN)C(=O)CO -> CC1(C(=O)CO)NCS1 | 76.1 ± 0.6 | 1.7 ± 0.6
C=C(SCN)C(=O)CO -> C=C(C=O)SCN.C=O | 106.9 ± 0.6 | 25.5 ± 0.6